[R]C(C)=C=O with hydroxyborane (addition): computed barriers against R (gas phase, no zero-point energy; relative to separate molecules; lowest routes found; ±0.6 kcal/mol)

R = propynyl: BO.CC#CC(C)=C=O → BOC(=O)C(C)C#CC

R,barrier relative to R = H / kcal/mol,reaction energy / kcal/mol
propynyl,5.9,-27.6
formyl,6.6,-20.9
amino,-1.6,-34.0
2-thienyl,4.0,-28.4
H,0.0,-31.3
(R = H: 37.2 kcal/mol)